Loss of carbon dioxide: 6 computed examples (gas phase, electronic energies; products apart; closed-shell steps only; from a machine-learned potential)

reaction energy in kJ/mol
C=C(C)BOC=O>>BC(=C)C.O=C=O  104 ± 2
CN1[S+]2OC12[O-]>>CN=S.O=C=O  -42 ± 9
NOCN(CO)C(=O)O>>NOCNCO.O=C=O  28 ± 3
CB(C)C1(C(=O)O)C=NCC1>>CB(C)C1C=NCC1.O=C=O  -8 ± 3
C=C=C=C(C)C(=O)O>>C=C=C=CC.O=C=O  -11 ± 2
O=C/C=C/CC(=O)O>>C/C=C/C=O.O=C=O  -29 ± 1